Ring closure (ring of 5), calculated (gas phase, no zero-point energy; closed-shell steps only; from a machine-learned potential)

(reaction energy; kcal/mol)
- C=CCCC(=N)[O-] → [CH2-]C1CCC(=O)N1: 21.6 ± 0.5
- C=CC(=C=O)C#N → N#CC1=CCO[C]1: 37.3 ± 0.5
- C=C=N/C=C(\C)C(C)N → C[C@@H](N)[C@]1(C)[CH-][N+]#CC1: 44.0 ± 2.1
- C/N=C/CC(C)=C=N → CC1=C([NH-])[N+](C)=CC1: 5.8 ± 0.6